Calculated reaction energies (gas phase, no zero-point energy; products apart)

reactant: ClC#CC1=NCS1
product: C=NC(=S)C#CCl
reaction energy: +0.07 ± 0.02 eV

reactant: ClC#CC1=NCS1
product: C=S.N#CC#CCl
reaction energy: +0.51 ± 0.02 eV

reactant: ClC#CC1=NCS1
product: ClC=C=C1N=CS1
reaction energy: -0.06 ± 0.02 eV

* * *

reactant: C/N=C(\C)C(=O)C1=CON1O
product: C/N=C(\C)C(=O)/C(C=O)=N\O
reaction energy: -2.28 ± 0.03 eV

reactant: C/N=C(\C)C(=O)C1=CON1O
product: C/N=C(\C)C1=C(C=O)N(O)O1
reaction energy: +0.06 ± 0.03 eV

reactant: C/N=C(\C)C(=O)C1=CON1O
product: C/N=C(\C)C(=O)C1=NOC1O
reaction energy: -1.65 ± 0.03 eV

reactant: C/N=C(\C)C(=O)C1=CON1O
product: C=N/C(C)=C(/O)C1=[N+]([O-])OC1
reaction energy: -0.22 ± 0.03 eV

* * *

reactant: C=C=C(C)C(C)(S)CC
product: CC#CC.CCC(C)=S
reaction energy: +0.68 ± 0.03 eV

reactant: C=C=C(C)C(C)(S)CC
product: C/C=C(\C)S.CC#CC
reaction energy: +0.84 ± 0.03 eV

reactant: C=C=C(C)C(C)(S)CC
product: C=C=C(C)C(C)=S.CC
reaction energy: +0.58 ± 0.03 eV

* * *

reactant: C/C=C1\NNC1(C)S
product: C/C=C(\NN)C(C)=S
reaction energy: -0.49 ± 0.02 eV

reactant: C/C=C1\NNC1(C)S
product: C/C=C1\NN=C1C.S
reaction energy: +0.56 ± 0.02 eV

reactant: C/C=C1\NNC1(C)S
product: C/C=C(\N[NH-])C(C)=[SH+]
reaction energy: +1.37 ± 0.09 eV